Computed reactions, easiest found (gas phase, electronic energies; products apart; closed-shell steps only)

C=C(F)PC
  CP1CC1F   ΔE 1.0 ± 0.3 kcal/mol   activation energy 56.4 ± 2.0 kcal/mol
  C/P=C(/C)F   ΔE -2.7 ± 0.3 kcal/mol   activation energy 59.0 ± 0.3 kcal/mol
  C=C=PC.F   ΔE 19.9 ± 0.3 kcal/mol   activation energy 64.3 ± 0.3 kcal/mol
  C#CPC.F   ΔE 22.5 ± 0.4 kcal/mol   activation energy 69.4 ± 0.3 kcal/mol


COC1=C(N)CO1
  C=C(N)C(=O)OC   ΔE -50.8 ± 0.5 kcal/mol   activation energy 20.4 ± 0.5 kcal/mol
  CC1(N)COC1=O   ΔE -48.5 ± 0.5 kcal/mol   activation energy 40.4 ± 2.1 kcal/mol
  C=O.COC#CN   ΔE 34.5 ± 0.5 kcal/mol   activation energy 67.9 ± 0.5 kcal/mol
  COC1=[O+][CH-]C1N   ΔE 45.1 ± 2.1 kcal/mol   activation energy 68.8 ± 0.5 kcal/mol
  COC(=C=N)OC   ΔE 9.7 ± 0.5 kcal/mol   activation energy 81.2 ± 0.5 kcal/mol


O=C=C[C@H]1O[C@@H](F)[C@@]1(F)Cl
  O=CC(F)(Cl)/C=C\C(=O)F   ΔE -22.7 ± 0.7 kcal/mol   activation energy 33.0 ± 0.7 kcal/mol
  O=C=C/C=C(/F)Cl.O=CF   ΔE -0.9 ± 0.7 kcal/mol   activation energy 46.4 ± 0.7 kcal/mol
  F.O=C=CC1=C(Cl)C(F)O1   ΔE 17.1 ± 0.7 kcal/mol   activation energy 78.2 ± 0.7 kcal/mol


CC[C@H](S)[C@](C)(N)F
  C=C(N)C(S)CC.F   ΔE 19.5 ± 0.6 kcal/mol   activation energy 42.1 ± 0.6 kcal/mol
  CCC(S)C(C)=N.F   ΔE 15.7 ± 0.6 kcal/mol   activation energy 42.5 ± 0.6 kcal/mol
  CC[C-](S)C(C)([NH3+])F   ΔE 75.5 ± 0.6 kcal/mol   activation energy 77.0 ± 0.6 kcal/mol
  CC[C@@H](N)[C@](C)(F)S   ΔE 8.9 ± 0.6 kcal/mol   activation energy 80.9 ± 0.6 kcal/mol
  C=C(F)C(S)CC.N   ΔE 27.3 ± 0.6 kcal/mol   activation energy 81.0 ± 0.6 kcal/mol
  CC.CC(N)(F)C=S   ΔE 26.4 ± 0.6 kcal/mol   activation energy 83.5 ± 0.6 kcal/mol
  C[C@@H](S)C[C@](C)(N)F   ΔE 4.2 ± 0.6 kcal/mol   activation energy 90.8 ± 0.6 kcal/mol
  CC(=N)F.CCCS   ΔE 18.9 ± 0.6 kcal/mol   activation energy 103.5 ± 0.6 kcal/mol


C=CN(C)[C@]1(NO)N[C@@H]1C
  C=CN(C)/C(=N\O)C(C)N   ΔE -20.1 ± 0.7 kcal/mol   activation energy 45.0 ± 0.8 kcal/mol
  C=CNC.CC1N=C1NO   ΔE 27.9 ± 0.7 kcal/mol   activation energy 58.7 ± 0.7 kcal/mol
  C=CN(C)C(N)(C=C)NO   ΔE -7.1 ± 0.7 kcal/mol   activation energy 68.8 ± 0.7 kcal/mol
  C/C=N\C.CC1N=C1NO   ΔE 27.0 ± 0.7 kcal/mol   activation energy 73.5 ± 0.7 kcal/mol


OCC1(O)COC1
  C=C(O)CO.C=O   ΔE 7.3 ± 0.3 kcal/mol   activation energy 67.7 ± 2.0 kcal/mol
  OCC1(CO)CO1   ΔE 0.2 ± 0.3 kcal/mol   activation energy 74.2 ± 0.3 kcal/mol
  O.OC=C1COC1   ΔE 17.2 ± 0.3 kcal/mol   activation energy 80.8 ± 0.3 kcal/mol
  O.OCC1=COC1   ΔE 20.0 ± 0.3 kcal/mol   activation energy 82.7 ± 0.3 kcal/mol
  O=CC1(O)COC1.[H][H]   ΔE 24.8 ± 0.3 kcal/mol   activation energy 89.9 ± 0.3 kcal/mol


N#CC1=CCCC=C1
  N#CC1=CC=CCC1   ΔE -1.3 ± 0.6 kcal/mol   activation energy 44.8 ± 0.6 kcal/mol
  C=C/C=C(/C#N)C=C   ΔE 17.5 ± 0.6 kcal/mol   activation energy 68.8 ± 2.1 kcal/mol
  N#C[C@]12C=CC[C@H]1C2   ΔE 12.0 ± 0.6 kcal/mol   activation energy 76.3 ± 0.6 kcal/mol
  N#C[C@H]1[C@@H]2C=CC[C@H]12   ΔE 12.1 ± 0.6 kcal/mol   activation energy 79.3 ± 0.6 kcal/mol
  N=C=C1C=CCC=C1   ΔE 20.8 ± 0.6 kcal/mol   activation energy 99.0 ± 0.6 kcal/mol
  N=C=C1C=C[C@H]2C[C@@H]12   ΔE 36.6 ± 0.6 kcal/mol   activation energy 107.3 ± 0.7 kcal/mol


CON1C=CC=CC1
  C1=CCN=CC1.C=O   ΔE -21.6 ± 0.6 kcal/mol   activation energy 28.8 ± 0.6 kcal/mol
  CO[N+]1=CCC=C[CH-]1   ΔE 22.6 ± 0.6 kcal/mol   activation energy 51.5 ± 0.6 kcal/mol